Computed reactions, easiest found (gas phase, no zero-point energy; reactants and products apart; closed-shell steps only; from a machine-learned potential)

{"reactant": "C=N[C@@]1(C(=N)Cl)C[C@@H]1O", "reactions_kcal_mol": [{"product": "C=N/C(CC=O)=C(/N)Cl", "barrier": 9.8, "reaction_energy": -13.4, "error": 0.6}, {"product": "C/N=C(\\C=C\\O)C(=N)Cl", "barrier": 48.5, "reaction_energy": -11.8, "error": 0.6}, {"product": "C=C(O)/C(=N\\C)C(=N)Cl", "barrier": 54.4, "reaction_energy": -12.6, "error": 0.7}]}

{"reactant": "CB(O)/C(=C/Cl)SC#N", "reactions_kcal_mol": [{"product": "CB1OC(=N)S/C1=C\\Cl", "barrier": 56.0, "reaction_energy": -9.6, "error": 0.6}, {"product": "CB1OC1(CCl)SC#N", "barrier": 63.3, "reaction_energy": 26.7, "error": 0.7}]}

{"reactant": "CC1(OCO)NO1", "reactions_kcal_mol": [{"product": "C=O.CC1(O)NO1", "barrier": 54.6, "reaction_energy": 16.5, "error": 0.5, "type": "loss of formaldehyde"}]}

{"reactant": "C=CCC(=[OH+])O[BH2-]O", "reactions_kcal_mol": [{"product": "C=CCC(=O)OBO.[H][H]", "barrier": 13.9, "reaction_energy": -14.3, "error": 0.6, "type": "loss of hydrogen"}, {"product": "BO.C=CC=C(O)O", "barrier": 74.6, "reaction_energy": 31.1, "error": 0.6}, {"product": "O[BH2-][O+]1C[C@@H]2C[C@@]21O", "barrier": 77.7, "reaction_energy": 51.9, "error": 0.6}]}

{"reactant": "C/C=C\\C=C=S.C=C(O)C(=C)Cl", "reactions_kcal_mol": [{"product": "C[C@@H]1CC(Cl)=C(O)C[C@@H]1C=C=S", "barrier": 21.0, "reaction_energy": -46.0, "error": 0.8, "type": "[4+2] cycloaddition"}]}

{"reactant": "O=CO[C@@H]1CCC[C@H]1C=O", "reactions_kcal_mol": [{"product": "O=CC1=CCCC1.O=CO", "barrier": 46.3, "reaction_energy": 11.3, "error": 0.4, "type": "loss of formic acid"}, {"product": "O=CC1C=CCC1.O=CO", "barrier": 50.3, "reaction_energy": 16.0, "error": 0.4, "type": "loss of formic acid"}, {"product": "C=CCC(/C=C\\O)OC=O", "barrier": 68.6, "reaction_energy": 20.8, "error": 0.5}, {"product": "O=C[C@@H]1CCC[C@H]1O.[C-]#[O+]", "barrier": 72.0, "reaction_energy": 12.5, "error": 0.4, "type": "loss of carbon monoxide"}, {"product": "C=O.O=COC1=CCCC1", "barrier": 76.7, "reaction_energy": 32.5, "error": 0.4, "type": "loss of formaldehyde"}, {"product": "C=O.O=COC1C=CCC1", "barrier": 77.1, "reaction_energy": 30.1, "error": 0.4, "type": "loss of formaldehyde"}]}

{"reactant": "C/N=C/[C@@]1(F)CCO[C@@]1(C)Cl", "reactions_kcal_mol": [{"product": "C=C1OCCC1(F)/C=N/C.Cl", "barrier": 39.1, "reaction_energy": 21.3, "error": 0.8, "type": "loss of hydrogen chloride"}, {"product": "C/N=C/C1=CCOC1(C)Cl.F", "barrier": 59.4, "reaction_energy": 10.1, "error": 0.8, "type": "loss of hydrogen fluoride"}, {"product": "C/N=C/[C@@]1(F)CCO[C@H]1CCl", "barrier": 69.7, "reaction_energy": 8.5, "error": 0.8}, {"product": "C=C(Cl)C(F)(/C=N/C)CCO", "barrier": 79.5, "reaction_energy": 20.3, "error": 0.8}, {"product": "C=N/C=C1\\CCOC1(C)Cl.F", "barrier": 81.0, "reaction_energy": 12.4, "error": 1.1, "type": "loss of hydrogen fluoride"}, {"product": "C=C[C@](F)(/C=N/C)[C@@](C)(O)Cl", "barrier": 91.1, "reaction_energy": 8.1, "error": 0.8}]}

{"reactant": "C#CCC(C)S.CP1NCC1O", "reactions_kcal_mol": [{"product": "C=C(C[C@@H](C)S)CP1NC[C@H]1O", "barrier": 80.1, "reaction_energy": -33.8, "error": 2.2, "type": "addition"}]}